Lowest calculated barriers found (gas phase, no zero-point energy; products apart; from a machine-learned potential)

# C=NP(C)/C=C(\C)SC
- C#N.C/P=C/C(C)SC: barrier 46.3 ± 0.6 kcal/mol, ΔE = 14.6 ± 0.6 kcal/mol  (loss of hydrogen cyanide)
- C=C(SC)C1N(C)P1C: barrier 46.8 ± 0.6 kcal/mol, ΔE = 12.9 ± 0.6 kcal/mol
- C.C=N/P=C/C(=C)SC: barrier 72.8 ± 0.6 kcal/mol, ΔE = 23.9 ± 0.6 kcal/mol  (loss of methane)
- C=NP(C)C(C)C(C)=S: barrier 74.7 ± 2.1 kcal/mol, ΔE = -3.6 ± 0.6 kcal/mol  ([1,3] shift of a group)